Calculated relative energies of isomers, kJ/mol (gas phase, no zero-point energy; best shapes found; from a machine-learned potential)

isomer,energy
CC(S)/C=C1/CCOC1,0
C=C[C@]1(CO)C[C@H](C)S1,10 ± 3
C/C=C(/CO)[C@H]1S[C@@H]1C,10 ± 3
C=C[C@H](CO)[C@@H]1S[C@H]1C,17 ± 3
C=C/C(=C/C(C)S)CO,29 ± 3
C=CC(S)(/C=C/C)CO,37 ± 3
C/C=C(/CO)[C@H]1C[C@@H]1S,61 ± 3

isomer,energy
CO[C@H]1CC[C@@](Cl)(C(C)=O)O1,0
COCOC1(Cl)CCCC1=O,45 ± 3
C=CC(Cl)(OCOC)C(C)=O,118 ± 3

isomer,energy
C#CC1(N)SC1(C)C,0
C#CC(N)(S)C(=C)C,35 ± 2
CC1(S)CC=C=C1N,58 ± 2
C#CC([NH3+])([S-])C(=C)C,122 ± 2

isomer,energy
C=C1NC(=O)C(F)=C1F,0
N=C1CC(F)=C(F)C1=O,34 ± 3
O=C1N[C]CC(F)=C1F,155 ± 3
C=C(C#[NH+])/C(F)=C(/[O-])F,239 ± 3
N=C1CC1(F)C(F)=C=O,280 ± 3

isomer,energy
C/C=C(/Cl)C(=O)C(=O)S,0
C=CC(O)(Cl)C(=O)C=S,65 ± 3
C=C[C@]1(Cl)O[C@@H](S)C1=O,91 ± 3

isomer,energy
N#CC(=O)C(=S)CCC=O,0
O=CCCC(=S)C#CN=O,355 ± 3
S=C1CCC2ON=C=C1O2,360 ± 3

isomer,energy
C[C@H]1C(=O)CC[C@@H]1Cl,0
C[C@H]1CC(=O)C[C@@H]1Cl,2 ± 2
C[C@H]1[C@@H](O)C=C[C@@H]1Cl,70 ± 2
C[C@H]1[C@H]2O[C@H]2C[C@@H]1Cl,103 ± 2
C[C@@H]1[C@@H](Cl)C[C@@H]1C=O,107 ± 2
C[C@H]1[CH-][O+]=CC[C@@H]1Cl,281 ± 2

isomer,energy
CC1OC1=C=O,0
C=COC#CO,75 ± 1
OC1=[C-][O+]=CC1,111 ± 1
C=C=[O+]/[C-]=C/O,277 ± 1

isomer,energy
O=C1CC(O)=C1OCCl,0
CC(=O)C(=C=O)OCCl,5 ± 3
C=C(O)C(=C=O)OCCl,60 ± 3
O=CC1(OCCl)CC1=O,93 ± 3
C=C1OC(O)=C1OCCl,143 ± 3

isomer,energy
C#CCC1(Cl)CCOC1,0
C#C/C=C(/CCl)CCO,29 ± 3
C#CCC(O)(C=C)CCl,30 ± 3
C#CC/C(=C/Cl)CCO,41 ± 3
C#CC/C(=C\Cl)CCO,42 ± 3
C#CC/C(=C/CO)CCl,48 ± 3
C#CCC1(CCl)CCO1,60 ± 3